[R][SiH2]Cl with phosphaethene: calculated barriers for 15 substituents R (electronic energies, gas phase; relative to separate molecules; lowest routes found; ±2 kJ/mol)

R = methylthio: C=P.CS[SiH2]Cl → CS[SiH2]CPCl

barrier, kJ/mol
C=P.FC(F)(F)[SiH2]Cl → FC(F)(F)[SiH2]CPCl: 108
C=P.CS(=O)[SiH2]Cl → CS(=O)[SiH2]CPCl: 109
C=P.S[SiH2]Cl → S[SiH2]CPCl: 117
C=P.N[SiH2]Cl → N[SiH2]CPCl: 124
C=P.[SiH3][SiH2]Cl → [SiH3][SiH2]CPCl: 125
C=P.CC(=O)[SiH2]Cl → CC(=O)[SiH2]CPCl: 127
C=P.N#CC[SiH2]Cl → N#CC[SiH2]CPCl: 128
C=P.NC(=O)[SiH2]Cl → NC(=O)[SiH2]CPCl: 128
C=P.FC[SiH2]Cl → FC[SiH2]CPCl: 130
C=P.[SiH3]Cl → [SiH3]CPCl: 132
C=P.CS[SiH2]Cl → CS[SiH2]CPCl: 134
C#CC[SiH2]Cl.C=P → C#CC[SiH2]CPCl: 135
C=P.CC[SiH2]Cl → CC[SiH2]CPCl: 140
C=P.CN(C)[SiH2]Cl → CN(C)[SiH2]CPCl: 145
C=P.OCC[SiH2]Cl → OCC[SiH2]CPCl: 147